Computed reactions, easiest found (gas phase, no zero-point energy; products apart; closed-shell steps only; machine-learned potential)

reaction, barrier, reaction energy (kcal/mol)
C=CC(O)C(C)(C)N >> C/C=C/O.C=C(C)N  61.6 ± 0.6  19.5 ± 0.6
C=CC(O)C(C)(C)N >> C[C@@H]1NC(C)(C)[C@H]1O  74.6 ± 0.6  6.0 ± 0.6
C=CC(O)C(C)(C)N >> C=C=CC(C)(C)N.O  80.9 ± 0.6  25.6 ± 0.6
C=CC(O)C(C)(C)N >> C=CC=O.CC(C)N  96.5 ± 0.6  15.7 ± 0.6
C=CC(O)C(C)(C)N >> C=CCO.CC(C)=N  101.0 ± 0.6  21.2 ± 0.6
CN=C=C[SiH](C)CN >> CN[C]/C=[Si](\C)CN  59.5 ± 0.6  48.1 ± 0.6
CN=C=C[SiH](C)CN >> C=N.C[N+]#CC[SiH-]C  73.4 ± 0.6  72.6 ± 0.6
C=C(N)C(/N=C/C)=C(/C)NO >> C=C(N)C(O)(/N=C/C)C(C)=N  39.1 ± 0.9  -42.7 ± 0.8
C=CCC(C)(CC)ON >> CC[C@@]1(C)C[C@@H](C)NO1  54.0 ± 0.6  -17.6 ± 0.6
C=CCC(C)(CC)ON >> C=CCC(C)(CC)[NH2+][O-]  62.9 ± 2.1  14.4 ± 0.6
C=CCC(C)(CC)ON >> C=C/C=C(\C)CC.NO  63.1 ± 0.6  14.6 ± 0.6
C=CCC(C)(CC)ON >> CC[C@@]1(C)C[C@H](C)NO1  82.9 ± 0.6  -17.8 ± 0.6
C=CCC(C)(CC)ON >> C[C@@H]1CC[C@](C)(ON)C1  92.0 ± 0.7  -17.4 ± 0.6
C=CCC(C)(CC)ON >> C[C@@H]1C[C@](C)(ON)[C@H]1C  97.3 ± 0.6  -1.3 ± 0.6
CC1ON2CC1C2 >> C=CC1CN(O)C1  66.3 ± 0.5  0.6 ± 0.5
C=C(CC(O)O)OC >> C=C(C)OC.O=CO  36.4 ± 0.3  0.6 ± 0.3
C=C(CC(O)O)OC >> C=C(CC=O)OC.O  44.9 ± 0.3  11.5 ± 0.3
C=C(CC(O)O)OC >> C#CCC(O)O.CO  83.7 ± 0.3  34.8 ± 0.3
C=CC(=C)C(N)(F)C=C >> C=CC(=C)C(=N)C=C.F  39.5 ± 0.7  11.9 ± 0.6
C=CC(=C)C(N)(F)C=C >> C=CC(N)(F)C1=CCC1  45.0 ± 0.6  8.2 ± 0.6
C=CC(=C)C(N)(F)C=C >> C=C=CCC/C=C(/N)F  60.8 ± 0.7  14.6 ± 0.6
C=CC(=C)C(N)(F)C=C >> N[C@@]1(F)C2=CCC[C@@H]1C2  64.3 ± 0.6  31.0 ± 0.6
C=CC(=C)C(N)(F)C=C >> C=C=CC.C=CC(=N)F  67.7 ± 0.6  26.8 ± 0.6
C=C(O)C(C)(N)C(=O)S >> C=C(O)C(C)(N)C(O)=S  31.2 ± 0.7  2.5 ± 0.6
C=C(O)C(C)(N)C(=O)S >> CC(=O)C(C)([NH3+])C(=O)[S-]  34.1 ± 0.6  -6.7 ± 0.7
C=C(O)C(C)(N)C(=O)S >> C[C@@]1(N)C(=O)C[C@@]1(O)S  45.8 ± 0.7  7.5 ± 0.6
C=C(O)C(C)(N)C(=O)S >> C=C(O)C([CH2-])([NH3+])C(=O)S  67.7 ± 0.6  59.4 ± 0.6
C=C(O)C(C)(N)C(=O)S >> C=C(O)C(C)N.O=C=S  69.7 ± 0.7  -7.2 ± 0.6
C/N=C(\Cl)C(=O)Br >> C/N=C(\Br)C(=O)Cl  38.7 ± 0.6  -0.6 ± 0.5
C/N=C(\Cl)C(=O)Br >> Br.C=NC(Cl)=C=O  60.9 ± 0.5  34.1 ± 0.6
C/N=C(\Cl)C(=O)Br >> C=[NH+]/C(Cl)=C(/[O-])Br  63.5 ± 0.5  15.1 ± 0.5
C/N=C(\Cl)C(=O)Br >> C=N/C(Cl)=C(/O)Br  91.2 ± 0.6  15.9 ± 0.5
FCC1CN1N1CC1 >> FC[C-]1CN1[NH+]1CC1  68.8 ± 0.6  62.5 ± 0.6
FCC1CN1N1CC1 >> FCC1C[NH+]1N1[CH-]C1  70.4 ± 0.6  69.3 ± 0.6
FCC1CN1N1CC1 >> C=C1CN1N1CC1.F  74.9 ± 0.6  22.4 ± 0.6
C=C(C)[C@@H](C)[C@@H](N)CS >> C[C@H]1[C@@H](N)CSC1(C)C  54.1 ± 0.7  -17.6 ± 0.6
C=C(C)[C@@H](C)[C@@H](N)CS >> CC=C(C)C.N=CCS  55.0 ± 0.6  19.1 ± 0.6
C=C(C)[C@@H](C)[C@@H](N)CS >> C[C@@H]1[C@@H](C)CSC[C@@H]1N  62.6 ± 2.1  -18.6 ± 0.6
C=C(C)[C@@H](C)[C@@H](N)CS >> C=C(C)C(C)C(=C)N.S  74.6 ± 0.7  14.8 ± 0.6
C=C(C)[C@@H](C)[C@@H](N)CS >> C=C(C)/C(C)=C/CS.N  74.6 ± 0.6  12.3 ± 0.6
C=C(C)[C@@H](C)[C@@H](N)CS >> C=C(C)C(C)CN.C=S  78.9 ± 0.7  29.6 ± 0.6
C=C(C)[C@@H](C)[C@@H](N)CS >> C=C(C)C(C)C=N.CS  103.1 ± 0.6  20.1 ± 0.6
C[C@@H]1CCC[C@H]([SiH3])C1(C)C >> CCCCCC([SiH3])=C(C)C  111.2 ± 0.7  17.2 ± 0.7